Isomers by computed energy, kcal/mol (gas phase, no zero-point energy; best shapes found; ±0.7 kcal/mol)

| isomer | energy |
|---|---|
| C=CC(=O)CN | 0.0 |
| NCC1=CCO1 | 27.5 |
| C1CC2(CN2)O1 | 33.3 |
| NCC1=[O+][CH-]C1 | 72.6 |

| isomer | energy |
|---|---|
| O=NC1(O)CC(=O)SC1=O | 0.0 |
| O=NC1(O)SC(=O)CC1=O | 8.6 |
| O=NC1(O)CC(=S)OC1=O | 9.6 |
| O=NC1(O)C=C(O)SC1=O | 17.0 |
| O=C=CC(O)(N=O)C(=O)S | 29.4 |